Computed reactions and their energies (electronic energies, gas phase; machine-learned potential, ±0.3 kcal/mol)

**SN1C=C1**
  SC1C=N1   energy change -41.8 kcal/mol  ([1,3] shift of a group)
  [S-][N+]1=CC1   energy change -19.8 kcal/mol  ([1,3] hydrogen shift)